Computed reactant, transition state and product (gas phase, electronic energies; ±0.8 kcal/mol)

CCC#C[C@H](F)[C@@H](CO)SC → CC/C=C1/OC[C@@H](SC)[C@H]1F

24
reactant, positions in Å
C 0.436 -2.353 -3.736
C 1.119 -1.199 -3.004
C 0.465 -0.874 -1.738
C -0.104 -0.623 -0.704
C -0.741 -0.322 0.575
F -1.697 0.687 0.373
C 0.266 0.130 1.633
C 1.034 1.391 1.245
O 0.250 2.566 1.182
S -0.409 0.109 3.313
C -1.581 1.483 3.379
H 0.448 -3.254 -3.128
H -0.601 -2.106 -3.957
H 0.949 -2.561 -4.673
H 2.163 -1.447 -2.805
H 1.124 -0.307 -3.630
H -1.287 -1.188 0.943
H 1.004 -0.676 1.682
H 1.533 1.206 0.287
H 1.796 1.575 1.998
H -0.480 2.402 0.582
H -2.035 1.408 4.365
H -1.073 2.434 3.277
H -2.351 1.381 2.622

24
transition state, 60.8 kcal/mol above the reactant
C -0.186 -1.608 -3.065
C 0.813 -0.459 -2.986
C 0.732 0.402 -1.773
C 0.037 0.255 -0.678
C -0.573 -0.560 0.393
F -1.867 -0.142 0.670
C 0.356 -0.330 1.609
C 1.139 0.971 1.314
O 0.472 1.559 0.182
S -0.409 -0.400 3.239
C -1.425 1.090 3.267
H -0.050 -2.305 -2.238
H -1.208 -1.232 -3.022
H -0.070 -2.167 -3.994
H 1.835 -0.843 -3.042
H 0.709 0.184 -3.862
H -0.629 -1.611 0.120
H 1.059 -1.162 1.637
H 2.167 0.746 1.032
H 1.124 1.674 2.141
H 1.070 1.622 -0.758
H -1.657 1.271 4.314
H -0.874 1.946 2.882
H -2.337 0.957 2.699

24
product, -22.3 kcal/mol relative to the reactant
C -0.592 -1.508 -2.551
C 0.394 -0.439 -2.996
C 1.059 0.400 -1.946
C 0.880 0.424 -0.625
C -0.018 -0.378 0.274
F -1.299 0.184 0.269
C 0.634 -0.173 1.633
C 1.177 1.240 1.502
O 1.606 1.321 0.144
S -0.294 -0.584 3.115
C -1.650 0.608 3.145
H -0.100 -2.289 -1.972
H -1.397 -1.088 -1.951
H -1.037 -1.981 -3.424
H 1.179 -0.907 -3.596
H -0.115 0.247 -3.680
H -0.124 -1.420 0.002
H 1.486 -0.858 1.673
H 2.032 1.433 2.143
H 0.403 1.988 1.688
H 1.772 1.127 -2.320
H -2.113 0.477 4.120
H -1.286 1.628 3.071
H -2.373 0.408 2.364

Changing bonds at start, saddle and product (Å; atoms numbered as listed): O9–H21 0.96, 1.12, 2.48; C3–H21 4.12, 1.62, 1.09; C4–O9 3.72, 1.62, 1.39


NC(=O)/C(=C/C1CC1)C1CC1 → N=C(O)/C(=C/C1CC1)C1CC1 ([1,3] hydrogen shift)

24
reactant, positions in Å
C -2.045 -0.802 0.037
C -1.661 -1.901 -0.907
C -0.636 -1.323 0.035
C 0.492 -0.543 -0.537
C 0.654 0.788 -0.445
C 1.477 -1.358 -1.329
N 2.757 -0.875 -1.377
O 1.160 -2.375 -1.915
C -0.172 1.740 0.338
C -0.575 1.440 1.747
C 0.482 2.476 1.481
H -2.215 0.178 -0.381
H -2.666 -1.045 0.887
H -2.005 -2.904 -0.711
H -1.548 -1.654 -1.950
H -0.364 -1.974 0.856
H 1.468 1.236 -1.007
H 3.432 -1.482 -1.807
H 3.080 -0.251 -0.662
H -0.866 2.334 -0.246
H -0.253 0.494 2.156
H -1.546 1.774 2.080
H 0.230 3.516 1.624
H 1.503 2.217 1.717

24
transition state, 45.4 kcal/mol above the reactant
C -2.096 -0.633 -0.396
C -1.616 -1.850 -1.132
C -0.730 -1.197 -0.111
C 0.493 -0.458 -0.534
C 0.740 0.816 -0.186
C 1.488 -1.169 -1.359
N 2.753 -0.894 -1.567
O 1.223 -2.234 -2.037
C -0.133 1.641 0.686
C -0.350 1.240 2.117
C 0.492 2.443 1.791
H -2.139 0.292 -0.953
H -2.858 -0.747 0.358
H -2.042 -2.807 -0.876
H -1.334 -1.740 -2.166
H -0.627 -1.733 0.825
H 1.637 1.291 -0.569
H 2.498 -1.990 -2.250
H 3.275 -0.182 -1.083
H -0.981 2.099 0.193
H 0.162 0.353 2.460
H -1.327 1.400 2.547
H 0.090 3.421 2.001
H 1.561 2.350 1.925

24
product, +11.4 kcal/mol relative to the reactant
C -1.936 -0.840 0.017
C -1.492 -1.900 -0.944
C -0.506 -1.301 0.026
C 0.597 -0.454 -0.501
C 0.678 0.884 -0.413
C 1.711 -1.165 -1.190
N 2.953 -0.899 -1.144
O 1.298 -2.218 -1.929
C -0.213 1.794 0.346
C -0.622 1.479 1.752
C 0.387 2.563 1.497
H -2.140 0.140 -0.383
H -2.558 -1.129 0.852
H -1.800 -2.921 -0.774
H -1.382 -1.623 -1.981
H -0.221 -1.958 0.839
H 1.498 1.365 -0.939
H 2.105 -2.600 -2.296
H 3.124 -0.118 -0.521
H -0.925 2.352 -0.251
H -0.262 0.550 2.168
H -1.613 1.766 2.071
H 0.082 3.589 1.633
H 1.417 2.352 1.747

Changing bonds at start, saddle and product (Å; atoms numbered as listed): N7–H18 1.00, 1.32, 2.22; O8–H18 2.44, 1.32, 0.97


CNC(C)C(C)(C)S → CC1SC1(C)C.CN (loss of methylamine)

23
reactant, positions in Å
C 2.368 -1.022 -0.194
N 0.940 -1.171 0.044
C 0.012 -0.191 -0.546
C 0.698 0.900 -1.353
C -0.916 0.365 0.564
C -1.875 1.417 0.019
C -1.717 -0.781 1.172
S 0.071 1.182 1.869
H 2.712 -0.067 0.201
H 2.885 -1.807 0.355
H 2.672 -1.085 -1.244
H 0.654 -2.105 -0.204
H -0.661 -0.725 -1.230
H -0.045 1.502 -1.873
H 1.355 0.472 -2.107
H 1.281 1.560 -0.713
H -1.359 2.325 -0.288
H -2.409 1.015 -0.845
H -2.610 1.685 0.777
H -1.052 -1.542 1.577
H -2.348 -1.240 0.404
H -2.356 -0.417 1.972
H 0.816 0.099 2.126

23
transition state, 52.1 kcal/mol above the reactant
C 2.734 -0.731 0.081
N 1.446 -1.389 0.268
C -0.273 -0.193 -0.493
C 0.430 0.629 -1.511
C -1.136 0.415 0.532
C -1.812 1.700 0.063
C -2.167 -0.568 1.063
S 0.162 0.801 1.773
H 2.602 0.320 0.334
H 3.514 -1.144 0.722
H 3.051 -0.824 -0.956
H 1.481 -2.376 0.038
H -0.544 -1.190 -0.812
H -0.315 0.940 -2.250
H 1.196 0.061 -2.032
H 0.869 1.520 -1.072
H -1.087 2.428 -0.289
H -2.544 1.501 -0.725
H -2.326 2.133 0.922
H -1.688 -1.487 1.396
H -2.906 -0.810 0.293
H -2.680 -0.131 1.918
H 1.111 -1.234 1.218

23
product, +5.0 kcal/mol relative to the reactant
C 2.525 -2.091 -0.006
N 1.206 -2.430 0.522
C 0.012 0.588 -0.436
C 0.487 1.563 -1.477
C -1.173 0.832 0.419
C -1.932 2.130 0.307
C -2.037 -0.361 0.750
S 0.428 0.914 1.318
H 2.493 -1.087 -0.424
H 3.331 -2.117 0.734
H 2.781 -2.777 -0.811
H 1.224 -3.352 0.935
H 0.167 -0.457 -0.684
H -0.097 1.446 -2.392
H 1.532 1.372 -1.720
H 0.405 2.591 -1.137
H -1.273 2.978 0.149
H -2.638 2.071 -0.525
H -2.502 2.308 1.218
H -1.452 -1.278 0.747
H -2.833 -0.453 0.007
H -2.501 -0.240 1.728
H 0.965 -1.780 1.261

Changing bonds at start, saddle and product (Å; atoms numbered as listed): N2–C3 1.47, 2.23, 3.38; S8–H23 1.34, 2.31, 2.75; N2–H23 2.44, 1.02, 1.01; C3–S8 2.78, 2.51, 1.83